Computed reactions and their energies (gas phase, electronic energies; products apart; closed-shell steps only; machine-learned potential, ±0.6 kcal/mol)

reactant: C=[C:1]=C/C=[CH:2]/C1=COC1S
product: C=[C:1]1C=C[C@@H:2]1C1=CO[C@H]1S
bonds: formed C1-C2
reaction energy: +4 kcal/mol

reactant: C=C=C/C=C/C1=C[O:1][CH:2]1[SH:3]
product: C=C=C/C=C/C(=C/[OH:1])[CH:2]=[S:3]
bonds: broken O1-C2, S3-H4; formed O1-H4
reaction energy: -26 kcal/mol

reactant: SC1O[CH:4]=C1/C=[CH:3]/C=[C:2]=[CH2:1]
product: S[C@@H]1O[C@@H:4]2C1=C[C@@H:3]1C=[C:2]1[CH2:1]2
bonds: formed C1-C4, C2-C3
reaction energy: +14 kcal/mol

reactant: C=C=C/C=C/[C:1]1=[CH:2]OC1[SH:3]
product: C=C=C/C=C/[C@@:1]12[C@@H](O[CH2:2]1)[S:3]2
bonds: broken S3-H4; formed C1-S3, C2-H4
reaction energy: +3 kcal/mol

---

reactant: C[CH2:1][C:2]1([F:3])CC=CC1
product: C[CH:1]=[C:2]1CC=CC1.[FH:3]
bonds: broken C1-H4, C2-F3; formed F3-H4
reaction energy: +16 kcal/mol

reactant: C[CH2:1]C1(F)C[CH:2]=[CH:3]C1
product: C[C@H:1]1[C@]2(F)C[CH2:2][C@H:3]1C2
bonds: broken C1-H4; formed C1-C3, C2-H4
reaction energy: +13 kcal/mol

---

reactant: C[Si@@]12CO[Si@@H:3]1[O:2][CH2:1]C2
product: C[Si]1(C[CH:1]=[O:2])CO[SiH2:3]1
bonds: broken C1-H4, O2-Si3; formed Si3-H4
reaction energy: +33 kcal/mol

reactant: C[Si@@]12CO[Si@@H]1[O:3][CH2:2][CH2:1]2
product: C[Si@@]1([CH:1]=[CH2:2])CO[Si@@H]1[OH:3]
bonds: broken C1-H4, C2-O3; formed O3-H4
reaction energy: +1 kcal/mol

reactant: C1C[Si@@:2]2([CH3:1])[Si@@H](O1)[O:3][CH2:4]2
product: C1C[Si@@:2]2([CH2:4][CH3:1])[Si@@H](O1)[O:3]2
bonds: broken C1-Si2, O3-C4; formed C1-C4, Si2-O3
reaction energy: -7 kcal/mol

reactant: C1C[Si@@:2]2([CH3:1])[Si@@H](O1)O[CH2:3]2
product: C1C[Si:2](=[CH2:1])[SiH](O[CH3:3])O1
bonds: broken C1-H4, Si2-C3; formed C3-H4
reaction energy: +23 kcal/mol

reactant: C[Si@:1]12CCO[Si@H:2]1O[CH2:3]2
product: C[Si:1]1=[CH:3]O[SiH2:2]OCC1
bonds: broken Si1-Si2, C3-H4; formed Si2-H4
reaction energy: +18 kcal/mol

---

reactant: C/C(N=[NH:2])=[CH:1]/F
product: CC1=N[NH:2][CH:1]1F
bonds: formed C1-N2
reaction energy: +2 kcal/mol

reactant: C/[C:1](=[CH:2]/[F:3])[N:4]=[NH:5]
product: C[C:1]#[CH:2].[FH:3].[N:4]#[N:5]
bonds: broken C1-N4, C2-F3, N5-H6; formed F3-H6
reaction energy: -29 kcal/mol

reactant: N=N/C([CH3:1])=[CH:2]\F
product: N=NC(=[CH2:1])[CH2:2]F
bonds: broken C1-H3; formed C2-H3
reaction energy: +2 kcal/mol